Calculated reactions, lowest barriers found (gas phase, electronic energies; reactants and products apart; closed-shell steps only; machine-learned potential)

Start: FC1=C(Br)CO1.N=CC(O)=S

| product | reaction energy (kcal/mol) | barrier (kcal/mol) | kind |
|---|---|---|---|
| N=CC(=O)S[C@]1(F)OC[C@H]1Br | -32 ± 1 | 16 ± 1 | addition |
| N=C=C(O)S[C@]1(Br)CO[C@H]1F | -6 ± 1 | 51 ± 2 | addition |


Start: O=C(F)CBr

| product | reaction energy (kcal/mol) | barrier (kcal/mol) | kind |
|---|---|---|---|
| F.O=C=CBr | +34 ± 1 | 63 ± 1 | loss of hydrogen fluoride |
| O/C(F)=C/Br | +24 ± 1 | 76 ± 1 | [1,3] hydrogen shift |
| FC1(Br)CO1 | +37 ± 1 | 76 ± 1 |  |
| FCBr.[C-]#[O+] | +18 ± 1 | 98 ± 1 | loss of carbon monoxide |


Start: O=CCC(=O)F.Oc1ccccc1

| product | reaction energy (kcal/mol) | barrier (kcal/mol) | kind |
|---|---|---|---|
| O=CC[C@](O)(F)[C@@H]1C=CC=CC1=O | +10 ± 1 | 32 ± 1 | addition |
| O=C(F)CC(O)Oc1ccccc1 | -14 ± 1 | 32 ± 1 | addition |
| O=C/C=C(/F)OC1C=CC(O)=CC1 | +37 ± 1 | 55 ± 1 | addition |
| O=C(F)CCOC1C=CC=CC1=O | +14 ± 1 | 58 ± 1 | addition |


Start: CBC.CCCC(=O)F

| product | reaction energy (kcal/mol) | barrier (kcal/mol) | kind |
|---|---|---|---|
| CB(C)F.CCCC=O | -35 ± 1 | 14 ± 1 |  |
| CBOC(C)(F)CCC | -37 ± 1 | 23 ± 1 |  |
| CB(C)C(C)CC(=O)F.[H][H] | +4 ± 1 | 28 ± 1 |  |
| C.CBC(CC)C(=O)F | -2 ± 1 | 37 ± 1 |  |
| C.CBC(C)CC(=O)F | 0 ± 1 | 41 ± 1 |  |


Start: C=COC.O=C(F)Cc1ccncc1

| product | reaction energy (kcal/mol) | barrier (kcal/mol) | kind |
|---|---|---|---|
| CO[C@H]1C[C@H]2C=C(CC(=O)F)[C@@H]1C=N2 | -5 ± 1 | 30 ± 1 | [4+2] cycloaddition |


Start: Br.O=C(F)CF

| product | reaction energy (kcal/mol) | barrier (kcal/mol) | kind |
|---|---|---|---|
| F.O=C(Br)CF | +1 ± 1 | 31 ± 1 |  |
| OC(F)(Br)CF | -2 ± 1 | 34 ± 1 | addition |
| F.O=C(F)CBr | -8 ± 1 | 58 ± 1 |  |


Start: B1C=C2CC2=C1.OC1=C([SiH3])C1

| product | reaction energy (kcal/mol) | barrier (kcal/mol) | kind |
|---|---|---|---|
| O=C1C[C@]1([SiH3])[C@@]12CBC=C1C2 | -67 ± 1 | 4 ± 1 | addition |
| OC1=C[C@]1([SiH3])[C@@]12CBC=C1C2 | -41 ± 1 | 14 ± 1 | addition |
| O=C1C[C@]1([SiH3])[C@@H]1BC=C2C[C@H]21 | -65 ± 1 | 18 ± 1 | addition |


Start: CBC.O=C(F)C[SiH3]

| product | reaction energy (kcal/mol) | barrier (kcal/mol) | kind |
|---|---|---|---|
| CB(C)OC(F)C[SiH3] | -43 ± 1 | 7 ± 1 | addition |
| CB(C)F.O=CC[SiH3] | -36 ± 1 | 14 ± 1 |  |
| CBOC(C)(F)C[SiH3] | -36 ± 1 | 23 ± 1 |  |